Computed reactions, easiest found (electronic energies, gas phase; reactants and products apart; closed-shell steps only)

C=CP(C)C(C)(C)C(=C)O

| product | barrier (kcal/mol) | reaction energy (kcal/mol) | kind |
|---|---|---|---|
| C/P=C/CCC(O)=C(C)C | 29 ± 1 | 3 ± 1 | [3,3] sigmatropic shift |
| CC1CC(=O)C(C)(C)P1C | 38 ± 1 | -30 ± 1 |  |
| C=CP=C.CC(C)=C(C)O | 47 ± 1 | 26 ± 1 |  |
| C/C=P\C.C=C(C)C(=C)O | 51 ± 1 | 23 ± 1 |  |
| C#CC(C)(C)P(C)C=C.O | 85 ± 1 | 28 ± 1 | loss of water |


CC(C)CC(F)CO

| product | barrier (kcal/mol) | reaction energy (kcal/mol) | kind |
|---|---|---|---|
| CC(C)/C=C/CO.F | 60 ± 1 | 16 ± 1 | loss of hydrogen fluoride |
| CC(C)C/C=C/O.F | 63 ± 1 | 12 ± 1 | loss of hydrogen fluoride |
| C=C(F)CC(C)C.O | 79 ± 1 | 11 ± 1 | loss of water |
| C[C@@H]1C[C@@H](CO)C1.F | 94 ± 1 | 20 ± 1 | loss of hydrogen fluoride |
| CC(C)CCC(O)F | 112 ± 1 | -7 ± 1 |  |


CC(C)(N)/C(Cl)=C(\N)O

| product | barrier (kcal/mol) | reaction energy (kcal/mol) | kind |
|---|---|---|---|
| CC(C)(N)/C(Cl)=C(\[NH3+])[O-] | 44 ± 1 | 22 ± 1 | [1,3] hydrogen shift |
| C.C/C(N)=C(/Cl)C(=N)O | 60 ± 1 | 5 ± 1 | loss of methane |
| CC(C)(N)C(Cl)=C=N.O | 69 ± 1 | 29 ± 1 | loss of water |
| C.C/C(N)=C(\Cl)C(=N)O | 69 ± 1 | 5 ± 1 | loss of methane |
| C=C(C)/C(Cl)=C(\N)O.N | 71 ± 1 | 15 ± 1 | loss of ammonia |
| C.CC(=N)/C(Cl)=C(\N)O | 99 ± 2 | 5 ± 1 | loss of methane |


CC#CCSCSC

| product | barrier (kcal/mol) | reaction energy (kcal/mol) | kind |
|---|---|---|---|
| C=C=CC.CSC=S | 43 ± 1 | 15 ± 1 |  |
| C=C=C(C)SC.C=S | 45 ± 1 | 26 ± 1 |  |
| C=C=C(C)SCSC | 60 ± 1 | 1 ± 1 | [1,3] shift of a group |
| C=C=C=C.CSCS | 73 ± 1 | 35 ± 1 |  |
| CC#CCSSCC | 89 ± 1 | -6 ± 1 |  |


CN1/C(=C\Cl)CC1(C)O

| product | barrier (kcal/mol) | reaction energy (kcal/mol) | kind |
|---|---|---|---|
| C/N=C(\CCl)CC(C)=O | 45 ± 1 | -13 ± 1 |  |


COC[C@H](C)[C@H](C)O

| product | barrier (kcal/mol) | reaction energy (kcal/mol) | kind |
|---|---|---|---|
| C/C=C(/C)COC.O | 75 ± 1 | 15 ± 1 | loss of water |
| C.COCC(C)C=O | 91 ± 1 | 13 ± 1 | loss of methane |
| C=O.CC(C)C(C)O | 91 ± 2 | 11 ± 1 | loss of formaldehyde |
| CC=O.CCCOC | 91 ± 1 | 16 ± 1 | loss of acetaldehyde |


NC(N)OCS

| product | barrier (kcal/mol) | reaction energy (kcal/mol) | kind |
|---|---|---|---|
| N=CN.OCS | 38 ± 1 | 10 ± 1 |  |
| C=S.NC(N)O | 41 ± 1 | 17 ± 1 |  |
| N.N=COCS | 53 ± 1 | 11 ± 1 | loss of ammonia |
| NC(N)OC=S.[H][H] | 81 ± 1 | 24 ± 1 | loss of hydrogen |


C=C1NCN1C.CCC#CNS

| product | barrier (kcal/mol) | reaction energy (kcal/mol) | kind |
|---|---|---|---|
| CCC#CN(S)C1(C)NCN1C | 17 ± 1 | -21 ± 1 | addition |


C=C=C(CC)PC

| product | barrier (kcal/mol) | reaction energy (kcal/mol) | kind |
|---|---|---|---|
| C=P.CC#CCC | 43 ± 1 | 28 ± 1 |  |
| C=C/C(CC)=P/C | 46 ± 1 | -13 ± 1 | [1,3] hydrogen shift |
| C=C.CC#CPC | 56 ± 1 | 23 ± 1 | loss of ethylene |
| CCC1=C(C)P1C | 59 ± 2 | -4 ± 1 |  |
| C=C(C)C(=P)CC | 79 ± 1 | -11 ± 1 | [1,3] shift of a group |


CCC=C=CO.NC(N)=C=CO

| product | barrier (kcal/mol) | reaction energy (kcal/mol) | kind |
|---|---|---|---|
| CC/C=C/C(O)/C(=C\O)C(=N)N | 24 ± 1 | -65 ± 1 | addition |


CCS[C@](Cl)(Br)[C@@H](Br)CC

| product | barrier (kcal/mol) | reaction energy (kcal/mol) | kind |
|---|---|---|---|
| Br.C/C=C/C(Cl)(Br)SCC | 56 ± 1 | 18 ± 1 | loss of hydrogen bromide |


O=C1CC(S)O1.OC1(Cl)NCO1

| product | barrier (kcal/mol) | reaction energy (kcal/mol) | kind |
|---|---|---|---|
| O=C(C[C@H](O)S)N1CO[C@]1(O)Cl | 34 ± 1 | -21 ± 1 |  |